Calculated reactions, lowest barriers found (electronic energies, gas phase; reactants and products apart; machine-learned potential)

Reactions of CC/N=C1/OC1O

| product | reaction energy (kcal/mol) | barrier (kcal/mol) |
|---|---|---|
| CC/N=C(/O)C=O | -26.7 ± 0.5 | 22.4 ± 0.5 |
| CCNC(=O)C=O | -44.4 ± 0.5 | 29.6 ± 0.5 |

Reactions of [BH3-][N+]#CCCl

| product | reaction energy (kcal/mol) | barrier (kcal/mol) |
|---|---|---|
| ClCC1=[NH+][BH2-]1 | 2.4 ± 0.4 | 38.0 ± 0.3 |
| BN=C=CCl.[H][H] | 19.3 ± 0.4 | 47.7 ± 0.4 |
| BN=C=C.Cl | -5.8 ± 0.4 | 71.0 ± 2.0 |
| [BH3-][N+]1=C(Cl)C1 | 35.0 ± 0.3 | 77.8 ± 2.1 |

Reactions of C=NC/N=C\Cl

| product | reaction energy (kcal/mol) | barrier (kcal/mol) |
|---|---|---|
| Cl.[C-]#[N+]CN=C | 17.8 ± 0.4 | 41.4 ± 0.4 |
| C#N.C=NCCl | 5.9 ± 0.4 | 44.7 ± 0.4 |
| ClC1C=NCN1 | -17.7 ± 0.4 | 84.6 ± 0.4 |

Reactions of CN[SiH2]C#N.NC1=C(O)C1N

| product | reaction energy (kcal/mol) | barrier (kcal/mol) |
|---|---|---|
| CN[SiH2]C(=N)[C@@]1(N)C(=O)[C@@H]1N | -15.3 ± 0.8 | 23.8 ± 0.8 |
| CN[SiH2]/C=N/[C@@]1(N)C(=O)[C@@H]1N | -5.5 ± 0.8 | 36.8 ± 0.8 |